Computed reactions and barriers (gas phase, electronic energies; products apart; closed-shell steps only; from a machine-learned potential, ±0.6 kcal/mol)

Fc1ccc(-c2cccc([NH2:2])[cH:1]2)cc1>>Fc1ccc(C2=CC=CC(=[NH:2])[CH2:1]2)cc1
broken N2–H3; formed C1–H3
activation energy 81 kcal/mol, energy change 27 kcal/mol

O=[N+:2]([c:1]1ccc(CF)cc1)[O-:3]>>O=[N:2][O:3][c:1]1ccc(CF)cc1
broken C1–N2; formed C1–O3
activation energy 65 kcal/mol, energy change 2 kcal/mol

C(/N=C\[NH2:1])#[C:2]C1CO1>>C(=NC=[NH:1])=[CH:2]C1CO1
broken N1–H3; formed C2–H3
activation energy 38 kcal/mol, energy change 0 kcal/mol

Br[C@@:2]1([OH:1])[C@]2(CCOC2)[S:3]1>>Br[C:2](C1([SH:3])CCOC1)=[O:1]
broken O1–H4, C2–S3; formed S3–H4
activation energy 29 kcal/mol, energy change -15 kcal/mol

C1C[C@@]2(CO1)S[C@:2]2([OH:1])[Br:3]>>C1CC2(CO1)S[C:2]2=[O:1].[BrH:3]
broken O1–H4, C2–Br3; formed Br3–H4
activation energy 31 kcal/mol, energy change 9 kcal/mol

O[C@:1]1([Br:2])[S:3][C@:4]12CCOC2>>O[C:1](=[S:3])[C:4]1([Br:2])CCOC1
broken C1–Br2, S3–C4; formed Br2–C4
activation energy 33 kcal/mol, energy change -14 kcal/mol

O[C@:1]1(Br)[S:2][C@:3]12CCO[CH2:4]2>>O[C:1]1(Br)[C:3](=[S:2])CCO[CH2:4]1
broken C1–S2, C3–C4; formed C1–C4
activation energy 47 kcal/mol, energy change -11 kcal/mol

O[C@]1(Br)[S:1][C@@:2]12COC[CH2:3]2>>OC(Br)([SH:1])[C:2]1=[CH:3]COC1
broken S1–C2, C3–H4; formed S1–H4
activation energy 54 kcal/mol, energy change 0 kcal/mol

Br[C@:2]1([OH:1])S[C@@:3]12CCOC2>>Br[C:2](S[CH:3]1CCOC1)=[O:1]
broken O1–H4, C2–C3; formed C3–H4
activation energy 80 kcal/mol, energy change -19 kcal/mol